Calculated start, saddle point and product (gas phase, electronic energies; from a machine-learned potential, ±0.6 kcal/mol)

O=c1cc(C2CC2)[nH]c(=O)[nH]1 → O=c1cc(C2CC2)nc(O)[nH]1 ([1,3] hydrogen shift)

Start (Å)
O 0.91 1.55 3.32
C 0.70 1.27 2.16
C 0.19 0.01 1.66
C -0.02 -0.18 0.34
N 0.27 0.84 -0.55
C 0.76 2.08 -0.19
O 0.99 2.94 -1.00
N 0.95 2.22 1.16
C -0.54 -1.44 -0.21
C -0.06 -1.94 -1.56
C -1.46 -1.43 -1.41
H -0.03 -0.76 2.38
H 0.12 0.72 -1.54
H 1.30 3.11 1.46
H -0.73 -2.18 0.54
H 0.09 -3.01 -1.65
H 0.66 -1.34 -2.09
H -1.70 -0.47 -1.85
H -2.27 -2.14 -1.41

Saddle point (Å), 44 kcal/mol above the start
O 0.92 1.56 3.32
C 0.69 1.26 2.16
C 0.18 0.00 1.67
C -0.03 -0.22 0.34
N 0.24 0.78 -0.56
C 0.72 1.95 -0.14
O 0.88 2.69 -1.17
N 0.94 2.22 1.14
C -0.55 -1.49 -0.18
C -0.08 -1.98 -1.53
C -1.47 -1.47 -1.38
H -0.02 -0.76 2.40
H 0.41 1.53 -1.63
H 1.30 3.12 1.43
H -0.75 -2.23 0.57
H 0.08 -3.05 -1.63
H 0.64 -1.36 -2.05
H -1.69 -0.51 -1.81
H -2.28 -2.18 -1.39

Product (Å), 9 kcal/mol from the start
O 0.94 1.62 3.26
C 0.69 1.26 2.12
C 0.18 -0.01 1.68
C -0.04 -0.25 0.36
N 0.20 0.69 -0.63
C 0.66 1.82 -0.23
O 0.93 2.80 -1.10
N 0.91 2.15 1.05
C -0.56 -1.54 -0.11
C -0.10 -2.09 -1.44
C -1.50 -1.58 -1.30
H -0.02 -0.75 2.43
H 0.72 2.45 -1.97
H 1.27 3.07 1.27
H -0.75 -2.26 0.68
H 0.05 -3.15 -1.50
H 0.59 -1.48 -1.99
H -1.72 -0.62 -1.75
H -2.31 -2.29 -1.26

Changing bonds at start, saddle and product (Å; atoms numbered as listed): N5–H13 1.00, 1.32, 2.27; O7–H13 2.45, 1.34, 0.96


CCO/C(C)=C\CN → C=C.CC(=O)CCN (loss of ethylene)

Start (Å)
C -1.86 1.27 0.11
C -1.17 0.98 1.42
O -0.24 -0.10 1.31
C 0.84 0.13 0.48
C 1.60 1.40 0.71
C 1.19 -0.80 -0.40
C 0.42 -2.05 -0.67
N -0.15 -2.01 -2.03
H -2.35 0.38 -0.28
H -1.14 1.61 -0.64
H -2.60 2.06 0.24
H -1.89 0.63 2.16
H -0.68 1.87 1.82
H 1.03 2.28 0.42
H 1.87 1.50 1.76
H 2.52 1.38 0.12
H 2.09 -0.63 -0.97
H -0.39 -2.14 0.04
H 1.08 -2.92 -0.53
H 0.59 -1.88 -2.71
H -0.58 -2.90 -2.25

Saddle point (Å), 44 kcal/mol above the start
C -1.61 0.88 -0.16
C -1.61 0.71 1.23
O 0.23 -0.06 1.75
C 1.02 0.25 0.80
C 1.89 1.46 0.95
C 0.84 -0.34 -0.46
C 0.16 -1.67 -0.62
N -0.45 -1.78 -1.94
H -2.21 0.19 -0.75
H -0.44 0.48 -0.51
H -1.59 1.89 -0.53
H -2.06 -0.17 1.68
H -1.44 1.54 1.89
H 1.25 2.35 1.02
H 2.45 1.40 1.88
H 2.58 1.59 0.12
H 1.50 -0.03 -1.26
H -0.62 -1.76 0.14
H 0.89 -2.46 -0.41
H 0.27 -1.73 -2.66
H -0.89 -2.68 -2.05

Product (Å), 0 kcal/mol from the start
C -2.28 1.27 -0.12
C -1.95 1.20 1.17
O 1.07 -0.79 1.82
C 1.37 -0.09 0.88
C 2.19 1.16 1.05
C 0.91 -0.40 -0.53
C -0.02 -1.60 -0.61
N -0.59 -1.69 -1.95
H -2.07 0.46 -0.81
H 0.42 0.48 -0.93
H -2.77 2.14 -0.53
H -1.46 0.33 1.59
H -2.17 2.01 1.84
H 1.55 2.02 0.87
H 2.59 1.21 2.05
H 3.00 1.20 0.31
H 1.80 -0.56 -1.15
H -0.84 -1.45 0.10
H 0.51 -2.49 -0.28
H 0.15 -1.88 -2.63
H -1.23 -2.46 -2.01

Changing bonds at start, saddle and product (Å; atoms numbered as listed): C1–H10 1.09, 1.29, 2.92; C2–O3 1.43, 2.06, 3.68; C6–H10 3.36, 1.52, 1.09


C[C@H](Br)[C@H](C)N=C=O → Br.C=CC(C)N=C=O (loss of hydrogen bromide)

Start (Å)
C 0.43 -0.33 -1.87
C -0.54 -0.15 -0.72
Br -1.90 1.15 -1.26
C 0.12 0.33 0.57
C 1.24 -0.60 1.01
N -0.86 0.38 1.65
C -1.72 1.17 1.94
O -2.57 1.86 2.35
H -0.10 -0.59 -2.78
H 1.00 0.58 -2.04
H 1.13 -1.14 -1.64
H -1.10 -1.06 -0.52
H 0.52 1.33 0.41
H 1.60 -0.30 1.99
H 2.07 -0.57 0.31
H 0.88 -1.63 1.08

Saddle point (Å), 55 kcal/mol above the start
C 0.44 -0.58 -1.78
C -0.21 -0.59 -0.54
Br -2.09 1.20 -1.64
C 0.22 0.29 0.58
C 1.42 -0.38 1.25
N -0.82 0.45 1.57
C -1.82 1.15 1.57
O -2.79 1.75 1.76
H -0.46 0.20 -2.11
H 1.36 -0.02 -1.87
H 0.31 -1.44 -2.42
H -1.03 -1.27 -0.35
H 0.52 1.25 0.17
H 1.74 0.24 2.09
H 2.25 -0.49 0.55
H 1.15 -1.36 1.64

Product (Å), 21 kcal/mol from the start
C 0.51 -0.80 -1.85
C 0.12 -0.95 -0.58
Br -2.26 1.83 -1.96
C 0.31 0.09 0.48
C 1.38 -0.34 1.48
N -0.96 0.27 1.18
C -1.59 1.24 1.51
O -2.29 2.10 1.90
H -1.56 0.60 -1.85
H 0.98 0.12 -2.19
H 0.39 -1.59 -2.57
H -0.34 -1.87 -0.26
H 0.60 1.03 0.01
H 1.49 0.41 2.26
H 2.33 -0.47 0.97
H 1.09 -1.28 1.94

Bond lengths, start to saddle to product (Å; atoms in order): C1–H9 1.09, 1.24, 2.50; C2–Br3 1.96, 2.82, 3.91; Br3–H9 2.93, 1.96, 1.42